Loss of propene, calculated (gas phase, no zero-point energy; products apart; closed-shell steps only)

(reaction energy; kcal/mol)
CCCOC(=O)/C=C\[SiH3] → C=CC.O=C(O)/C=C\[SiH3]: 16.0 ± 0.6
C=CCOCCC#N → C=CC.N#CCC=O: 5.7 ± 0.6
C/C=C\C/N=C(/C)O → C=CC.C=NC(C)=O: 18.6 ± 0.6
CCCOC(=O)/C=C/B(O)O → C=CC.O=C(O)/C=C/B(O)O: 15.6 ± 0.8
CC(C)C1(C#N)CC=N1 → C=CC.N#CC1=NCC1: 29.1 ± 0.6
CC(C)OC(=S)C(N)=O → C=CC.NC(=O)C(=O)S: 13.9 ± 0.6
CCCOC(=O)/C=C\c1cccs1 → C=CC.O=C(O)/C=C\c1cccs1: 16.4 ± 0.9
C=C(C)C(OC(C)C)C(=C)N → C=C(C)C(O)C(=C)N.C=CC: 19.1 ± 0.8
C=C(OC(C)C)/C(C)=C/C → C/C=C(\C)C(C)=O.C=CC: 5.9 ± 0.4
BC(C)CF → BF.C=CC: -21.8 ± 0.3
C=C(CCOC(C)C)OCC → C=C(CCO)OCC.C=CC: 20.1 ± 0.4
C=CC(=O)OCCC → C=CC.C=CC(=O)O: 15.6 ± 0.3